[1,3] hydrogen shift, calculated barrier (gas phase, electronic energies; closed-shell steps only; ±3 kJ/mol)

barrier in kJ/mol
CC(C)C(/C=C/O)=C\C=S>>CC(C)/C(=C\C=S)CC=O  254
O=C1CC(c2ccncc2)N1>>OC1=NC(c2ccncc2)C1  265
CCC1CNC1=O>>CCC1CN=C1O  266
N#CC1CC(=O)N1>>N#CC1CC(O)=N1  267
CS(=O)(=O)C1CNC1=O>>C=S(=O)(O)C1CNC1=O  270
C=C[C@@H]1NC(=O)[C@@H]1CN>>C=C[C@@H]1N=C(O)[C@@H]1CN  270
C#CC[C@@H]1C(=O)N[C@@H]1C(F)F>>C#CC[C@@H]1C(O)=N[C@@H]1C(F)F  270
C=C[C@@H]1NC(=O)[C@H]1COC>>C=C[C@@H]1N=C(O)[C@H]1COC  272
C#C[C@@H]1C(=O)N[C@@H]1C(F)F>>C#C[C@@H]1C(O)=N[C@@H]1C(F)F  273
CN(C)[C@@H]1C(=O)N[C@@H]1CCl>>CN(C)[C@@H]1C(O)=N[C@@H]1CCl  281
O=C1N[C@@H](Br)[C@@H]1S>>OC1=C(S)C(Br)N1  359
CC[C@@H]1NC(=O)[C@H]1c1ccc(Cl)cc1>>CCC1NC(O)=C1c1ccc(Cl)cc1  365
O=C1N[C@@H](C(F)(F)F)[C@H]1CCl>>OC1=C(CCl)C(C(F)(F)F)N1  370
CSC1CC(=O)N1>>CSC1C=C(O)N1  375
CC(=O)O[C@@H]1NC(=O)[C@@H]1C(F)F>>CC(=O)OC1NC(O)=C1C(F)F  376